Substitution at carbon: 5 computed examples (gas phase, no zero-point energy; relative to the pair in contact; products in contact; closed-shell steps only; from a machine-learned potential)

reaction energy, barrier in kJ/mol
- C=[N+]([O-])[O-].CC#CCCBr → CC#CCCC[N+](=O)[O-].[Br-]: -194 ± 3, 67 ± 4
- C=[N+]([O-])[O-].CC#CCCBr → C=[N+]([O-])OCCC#CC.[Br-]: -74 ± 3, 71 ± 4
- C=[O+]C.O=S=O → C=O.CO[S+]=O: 43 ± 2, 222 ± 2
- C=[N+]([O-])[O-].CC#CCCBr → C=C=[C-]C.O=[N+]([O-])CCBr: 108 ± 3, 268 ± 3
- CC#[O+].O=S=O → CO[S+]=O.[C-]#[O+]: 109 ± 2, 281 ± 2